Addition: 25 computed examples (gas phase, no zero-point energy; relative to separate molecules; closed-shell steps only; from a machine-learned potential)

reaction energy in kcal/mol
- CN1C=C1CO.NC#CO → CN1[C@@H](CO)[C@@H]1C(N)=C=O: -93.2 ± 0.7
- ClC1N=N1.O=C=C1OCP1 → [O-]/C(=C1\OCP1)[N+]1=NC1Cl: -0.8 ± 2.1
- CC(=C=S)N=O.CN1C=C=NC1 → CN1CN=CC1CC(=C=S)N=O: -72.7 ± 0.9
- BrC12C=C1N2.C=NC1C=C1 → Br[C@@]12N=C1[C@@H]2CNC1C=C1: -29.6 ± 0.7
- C/N=N/CCCl.C=C1CN=C1N → C=NN(CCCl)C1(N)NCC1=C: -8.7 ± 0.8
- CC1(Cl)C=CO1.OC1=C(S)C1 → C[C@@]1(Cl)OC[C@@H]1[C@]1(O)CC1=S: -49.0 ± 0.8
- C=C1C(C)N1C.N=C=C(Cl)CO → C[C@@H]1N(C)[C@@]1(C)N=C=C(Cl)CO: -32.9 ± 0.8
- C=C=C=NSC.O=c1oscc1O → CSN=C=C(C)C1SOC(=O)C1=O: -29.6 ± 0.9
- CN/C=C(/C)S.FC1C=CN=C1 → C/C(S)=C/N(C)[C@@H]1N=CC[C@H]1F: -26.7 ± 0.8
- C=NC=C=NN.SC1=CSC1 → C=N/C=C(\[N-]N)[SH+]C1=CSC1: 23.7 ± 0.8
- CC(=S)N=S.CP(F)N1CN1 → C/C(=N/S)SC1NN1P(C)F: -37.7 ± 2.1
- C/C=N/CC#N.CC(N)NC#N → C/C=N/CC(=N)N=C=NC(C)N: -1.6 ± 0.8
- C/N=C(/F)CO.FC1=CCC1Cl → C=N[C@@](F)(CO)[C@@H]1C[C@@H](Cl)[C@H]1F: -29.8 ± 0.8
- ClC1=CCOC1.O=CC(F)(F)Cl → FC(F)(Cl)COC1(Cl)C=COC1: -19.5 ± 0.8
- CC1=C(N)CS1.FC1C=NNC1 → C[C@@]1(N2C[C@H](F)CN2)SCC1=N: -12.4 ± 0.9
- C=CN=C=O.C=CNS → C=CN(S)C(=O)/N=C\C: -19.4 ± 0.6
- C1=CCCPC=1.OC1=C(O)NC1 → OC1=C(OC2=CPCCC2)CN1: -53.0 ± 0.8
- CC/C=C(\Cl)Br.NS/C(N)=C\O → CC[C@@H]([C@H](Cl)Br)[C@@H](O)C(=N)SN: -29.4 ± 0.8
- ClC#CC1NS1.O/C=C\C(O)=S → O=C[C@@H](C(O)=S)/C(=C/Cl)[C@H]1NS1: -39.7 ± 0.8
- N/C(=C\Cl)CS.O=C1CCCN1 → N=C(CS)[C@@H](Cl)[C@@]1(O)CCCN1: 1.2 ± 0.8
- C[C@@H](Cl)[C@@H](S)Br.P/C=C/CCS → C[C@@H](Cl)[C@H](Br)S[C@@H](CP)CCS: -22.2 ± 0.8
- FC1=C(S)CO1.NC(F)=C=CO → OC=C=C(F)N[C@@]1(F)OC[C@@H]1S: -34.1 ± 0.8
- C=C(C)C1CO1.FC([SiH3])S → CC(C)(S[C@@H](F)[SiH3])[C@@H]1CO1: -23.5 ± 0.7
- CC1=NCC=N1.O=COC1CC1 → CC1=NC(C(=O)OC2CC2)CN1: -21.8 ± 0.8
- CNC(=N)OO.N#CCC(CF)C1=NS1 → CN(C(=N)CC(CF)C1=NS1)C(=N)OO: -6.0 ± 1.1